Lowest calculated barriers found (gas phase, no zero-point energy; relative to the pair in contact; products in contact; from a machine-learned potential, ±0.7 kcal/mol)

reaction, barrier, reaction energy (kcal/mol)
CC(=O)OP(=O)([O-])O.[C-]#[NH+] -> CC(O)(C#N)OP(=O)([O-])O | 15.1 | -1.8
CC(=O)OP(=O)([O-])O.[C-]#[NH+] -> CC(=O)C#N.O=P([O-])(O)O | 26.1 | +10.1
CC(=O)OP(=O)([O-])O.[C-]#[NH+] -> C#N.C=C(O)OP(=O)([O-])O | 35.9 | +13.8
CC(=O)OP(=O)([O-])O.[C-]#[NH+] -> C#N.C=C([O-])OP(=O)(O)O | 35.9 | +16.3
O=C=O.[N-]=[N+]=[N-] -> [N-]=[N+]=NC(=O)[O-] | 1.2 | -0.3